Lowest calculated barriers found (electronic energies, gas phase; products apart; closed-shell steps only; machine-learned potential)

reactant: CCC1=NCCCN1CF
product: C=C.C=N/C(CC)=N/CF
reaction energy: +48.1 ± 0.7 kcal/mol
barrier: 64.4 ± 0.7 kcal/mol

reactant: CCC1=NCCCN1CF
product: C/C=C1\NCCCN1CF
reaction energy: +11.6 ± 0.7 kcal/mol
barrier: 65.2 ± 0.7 kcal/mol

reactant: CCC1=NCCCN1CF
product: C=CCN/C(CC)=N/CF
reaction energy: +17.8 ± 0.7 kcal/mol
barrier: 85.8 ± 0.7 kcal/mol

reactant: CCC1=NCCCN1CF
product: CCC1=NCCC=N1.CF
reaction energy: +23.8 ± 0.7 kcal/mol
barrier: 90.6 ± 0.7 kcal/mol

reactant: CCC1=NCCCN1CF
product: C=CC/N=C(/CC)NCF
reaction energy: +20.8 ± 0.7 kcal/mol
barrier: 91.3 ± 0.7 kcal/mol

reactant: CCC1=NCCCN1CF
product: CC/C=N\C(CC)=N\CF
reaction energy: +18.2 ± 0.7 kcal/mol
barrier: 98.2 ± 2.1 kcal/mol